Addition: 25 computed examples (gas phase, no zero-point energy; relative to separate molecules; closed-shell steps only; from a machine-learned potential)

(reaction energy, barrier; kJ/mol)
C=CN(C)C.OB(O)c1ccco1 → CC(OB(O)c1ccco1)N(C)C: -58 ± 4, 112 ± 4
Nc1ccccc1.O=COC(F)(F)F → N=C1C=CC=C[C@@H]1[C@H](O)OC(F)(F)F: 64 ± 4, 130 ± 4
C=[N+](C)[O-].CCc1ccco1 → CCc1occc1CN(C)O: -93 ± 3, 132 ± 3
CC(C)(C)C=O.[SiH4] → CC(C)(C)CO[SiH3]: -173 ± 2, 139 ± 2
CN(C)c1ccco1.Cl → CN(C)C1=CCC(Cl)O1: -25 ± 3, 142 ± 3
C=CN(C)C.O=CC1CC1 → CC(OC=C1CC1)N(C)C: 26 ± 3, 161 ± 3
C=CC(=C)C.O=CCO → C/C=C(/C)CC(=O)CO: -119 ± 2, 164 ± 2
O=Cc1ccccc1.c1cc[nH]c1 → O[C@@H](c1ccccc1)[C@@H]1C=CN=C1: 22 ± 4, 165 ± 4
C/N=C(\O)S.C=C1CC=NC1 → C=N[C@@](O)(S)[C@]1(C)CC=NC1: -77 ± 3, 171 ± 3
CCC(N)(O)O.N#CN1C=NO1 → CCC(O)(O)NC(=N)N1C=NO1: -131 ± 4, 173 ± 4
CS(=O)c1ccco1.P → CS(=O)C1C=CC(P)O1: -38 ± 3, 181 ± 3
C#CCC=O.C#[N+][O-] → C=NOC#CCC=O: -52 ± 2, 182 ± 2
O=Cc1ccco1.[SiH4] → O/C=C1/OC=CC1[SiH3]: -1 ± 2, 182 ± 2
O=CC(=O)O.c1c[nH]cn1 → O=CC(O)(O)C1C=NC=N1: 48 ± 3, 190 ± 3
C=CCc1ccco1.P → CC(P)Cc1ccco1: -110 ± 3, 193 ± 3
C=CCc1ccco1.F → C=CCC1(F)C=CCO1: -6 ± 3, 197 ± 3
P.c1coc(C2CCC2)c1 → P[C@@H]1C=CO[C@H]1C1CCC1: -21 ± 3, 200 ± 9
N#CCc1ccco1.P → N#CCC1=CC(P)CO1: -30 ± 3, 203 ± 9
Cc1ccco1.c1ccoc1 → C=C1OC=C[C@@H]1[C@H]1CC=CO1: 40 ± 2, 222 ± 2
O=CF.c1ccncc1 → O=C(F)C1C=CCC=N1: 25 ± 3, 225 ± 3
Nc1ccccc1.O=CCF → NC1=CC=CCC1O/C=C/F: 110 ± 3, 226 ± 3
CC#Cc1ccco1.NO → CC(=C=C1CC=CO1)ON: 10 ± 3, 242 ± 3
C=C1PC(=C)S1.CC1=NCC=N1 → C=C1SC(=C)P1C1CN=C(C)N1: -104 ± 4, 245 ± 4
C#N.O=Cc1ccco1 → N=CC1C=COC1=C=O: 101 ± 3, 245 ± 3
c1ccc(Oc2ccco2)cc1.c1ccoc1 → c1coc(O[C@H]2C=C[C@H](c3ccco3)C=C2)c1: 42 ± 3, 260 ± 3